Easiest reactions found, calculated (electronic energies, gas phase; products apart)

C=CC(CO)N=C=O
* N#COC/C=C/CO, ΔE 26.0 ± 0.6 kcal/mol; barrier 40.5 ± 0.6 kcal/mol
* C/C=C/N=C=O.C=O, ΔE 16.5 ± 0.6 kcal/mol; barrier 46.3 ± 0.6 kcal/mol
* O=C1CCC(CO)=N1, ΔE -14.1 ± 0.6 kcal/mol; barrier 63.7 ± 0.6 kcal/mol
* C=CC1COC(=O)N1, ΔE -15.7 ± 0.6 kcal/mol; barrier 65.8 ± 0.6 kcal/mol
* C=C=CCO.N#CO, ΔE 53.7 ± 0.6 kcal/mol; barrier 67.3 ± 0.6 kcal/mol
* C=C/C=N\C=O.C=O, ΔE 34.8 ± 0.6 kcal/mol; barrier 69.9 ± 0.6 kcal/mol
* C[C@@H]1OC[C@H]1N=C=O, ΔE 6.3 ± 0.6 kcal/mol; barrier 70.9 ± 0.6 kcal/mol
* O=C=NC1CCOC1, ΔE -8.8 ± 0.6 kcal/mol; barrier 74.6 ± 0.6 kcal/mol
* O=C1C=CC(CO)N1, ΔE -15.5 ± 0.6 kcal/mol; barrier 74.8 ± 0.6 kcal/mol


C=CCC(C=C)N=C=O
* C=CCC/C=C\N=C=O, ΔE -1.8 ± 0.6 kcal/mol; barrier 44.6 ± 0.7 kcal/mol
* C=CCC/C=C/N=C=O, ΔE -1.2 ± 0.6 kcal/mol; barrier 45.4 ± 0.7 kcal/mol
* C=CC/C=C\COC#N, ΔE 27.3 ± 0.6 kcal/mol; barrier 45.6 ± 0.6 kcal/mol
* O=C=N[C@@H]1C[C@H]2C[C@@H]1C2, ΔE -8.3 ± 0.6 kcal/mol; barrier 57.0 ± 2.1 kcal/mol
* C=C/C=C\C=C.N#CO, ΔE 35.2 ± 0.7 kcal/mol; barrier 59.0 ± 0.6 kcal/mol
* C=CC1=NC(=O)CCC1, ΔE -12.1 ± 0.6 kcal/mol; barrier 62.1 ± 0.8 kcal/mol
* C=CCC1=NC(=O)CC1, ΔE -13.1 ± 0.6 kcal/mol; barrier 62.7 ± 0.6 kcal/mol
* O=C=NC1=CCCCC1, ΔE -26.5 ± 0.6 kcal/mol; barrier 66.0 ± 0.7 kcal/mol
* C/C=C/N=C=O.C=C=C, ΔE 32.2 ± 0.7 kcal/mol; barrier 69.9 ± 0.7 kcal/mol
* C=C/C=N\C=O.C=C=C, ΔE 50.5 ± 0.6 kcal/mol; barrier 80.7 ± 0.7 kcal/mol